Computed reactions, easiest found (gas phase, no zero-point energy; reactants and products apart; closed-shell steps only)

Start: CC#C[C@H]1S[C@]1(C)PN

| product | barrier (kcal/mol) | reaction energy (kcal/mol) |
|---|---|---|
| CC#CC(PN)C(C)=S | 37 ± 2 | -1 ± 1 |
| CC#CC(S)/C(C)=P/N | 49 ± 1 | +2 ± 1 |
| C=C(PN)SC=C=CC | 50 ± 1 | +8 ± 1 |
| CC#C/C(S)=C(\C)PN | 53 ± 1 | +1 ± 1 |
| C=C(PN)C(S)C#CC | 54 ± 1 | +9 ± 1 |
| CC1=C=CC(C)(PN)S1 | 54 ± 1 | +22 ± 1 |
| CC#CC(S)/C(C)=P\N | 55 ± 1 | +2 ± 1 |
| C=C=C=CC(C)(S)PN | 58 ± 1 | +14 ± 1 |

Start: C[C@H]1C[C@@](C=O)(CN)CNN1

| product | barrier (kcal/mol) | reaction energy (kcal/mol) |
|---|---|---|
| C=NNC(C)C/C(=C\O)CN | 42 ± 1 | +15 ± 1 |
| C[C@H]1C[C@@]2(CN)CN(N1)[C@@H]2O | 61 ± 1 | +20 ± 1 |
| C[C@H]1C[C@@](C=O)(CN)[CH-]N[NH2+]1 | 64 ± 1 | +56 ± 1 |
| CC(C)NNCC(=C=O)CN | 90 ± 1 | +21 ± 1 |
| C=N.C[C@H]1C[C@H](C=O)CNN1 | 106 ± 1 | +27 ± 1 |

Start: C/C(F)=C1/[C@H](C)CC(=S)[C@H]1O

| product | barrier (kcal/mol) | reaction energy (kcal/mol) |
|---|---|---|
| C/C(F)=C1\C(=O)[C@H](S)C[C@H]1C | 27 ± 1 | -14 ± 1 |
| C=C(F)[C@]12[C@H](O)[C@@]1(S)C[C@H]2C | 46 ± 1 | +33 ± 1 |
| C=C(F)C1=CC(=S)CC1C.O | 64 ± 1 | +4 ± 1 |
| C=C=C1[C@H](O)C(=S)C[C@H]1C.F | 71 ± 1 | +29 ± 1 |

Start: O=NC(=S)/C(F)=C\CS

| product | barrier (kcal/mol) | reaction energy (kcal/mol) |
|---|---|---|
| O=NC1=C(F)CCSS1 | 41 ± 1 | -20 ± 1 |

Start: C#CPC.FC1=CCO[C]1

| product | barrier (kcal/mol) | reaction energy (kcal/mol) |
|---|---|---|
| CPC1=CC12OCC=C2F | 3 ± 1 | -48 ± 1 |
| C#CP(C)C1OCC=C1F | 28 ± 1 | -61 ± 1 |

Start: CC(C)=C/N=C(\C)S

| product | barrier (kcal/mol) | reaction energy (kcal/mol) |
|---|---|---|
| CC(=S)NC=C(C)C | 26 ± 1 | -10 ± 1 |
| CC1(C)C=NC1(C)S | 45 ± 1 | +13 ± 1 |
| C=C(S)/N=C/C(C)C | 66 ± 1 | +8 ± 1 |

Start: CC1NC=C1S.CNNBC=O

| product | barrier (kcal/mol) | reaction energy (kcal/mol) |
|---|---|---|
| CNNB[C@H](O)[C@@]1(S)C=N[C@@H]1C | 17 ± 1 | -27 ± 1 |

Start: N[C@]1([C@@H](Cl)Br)CCO1

| product | barrier (kcal/mol) | reaction energy (kcal/mol) |
|---|---|---|
| C=C(N)C(Cl)Br.C=O | 42 ± 1 | +15 ± 1 |
| N[C@]1(Cl)CCO[C@@H]1Br | 43 ± 1 | -19 ± 1 |
| C=C.NC(=O)C(Cl)Br | 54 ± 1 | -4 ± 1 |
| ClCBr.N=C1CCO1 | 67 ± 1 | +14 ± 1 |